Lowest calculated barriers found (gas phase, electronic energies; products apart; from a machine-learned potential, ±0.5 kcal/mol)

From CCC1=C(C)OC1=O
- CCC(=C=O)C(C)=O: Ea = 4 kcal/mol, ΔE -13 kcal/mol  (ring opening)
- CC#CCC.O=C=O: Ea = 40 kcal/mol, ΔE -10 kcal/mol  (retro-[2+2] cycloaddition)
From CB(C)/C(C)=C(/C)Cl
- CB(C)Cl.CC#CC: Ea = 24 kcal/mol, ΔE 5 kcal/mol
- C=C=C(C)Cl.CBC: Ea = 53 kcal/mol, ΔE 49 kcal/mol